Calculated reaction energies (gas phase, electronic energies; reactants and products apart; closed-shell steps only; machine-learned potential)

Reactions of C1=CCC=C1.COC(=O)/C=C\F

| product | reaction energy (kcal/mol) |
|---|---|
| COC(=O)[C@@H]1[C@H](F)[C@@H]2C=C[C@H]1C2 | -30.6 ± 0.8 |
| COC(=O)C(CF)C1C=CC=C1 | -25.2 ± 0.8 |
| O=C(/C=C\F)OCC1C=CCC1 | -21.2 ± 0.8 |
| CO[C@@](O)(/C=C\F)[C@H]1C=C=CC1 | +66.6 ± 2.2 |

---

Reactions of C=C(NN)SC.COC1CO1

| product | reaction energy (kcal/mol) |
|---|---|
| C=C(SC)N(N)C(CO)OC | -34.0 ± 0.8 |

---

Reactions of FC1=C[C@@H]2C[C@H]1CS2

| product | reaction energy (kcal/mol) |
|---|---|
| C=S.FC1=CCC=C1 | +34.4 ± 0.6 |
| F[C@@H]1C=CC[C@H]1C=S | +8.8 ± 0.6 |
| FC1=C=CCC1CS | +67.7 ± 0.6 |

---

Reactions of C/C=C1/SC[C@@H](N)[C@@H]1C

| product | reaction energy (kcal/mol) |
|---|---|
| C/C=C1/SCC=C1C.N | +12.8 ± 0.6 |
| C/C=C1/S[CH-][C@@H]([NH3+])[C@@H]1C | +62.6 ± 0.6 |
| C=C(N)C(C)/C(S)=C\C | +16.1 ± 0.6 |
| CC1NC2C[SH+][C-]1C2C | +63.3 ± 0.6 |
| CC#C[C@@H](C)[C@H](N)CS | +32.4 ± 0.6 |

---

Reactions of C[C@@H](Cl)S[C@@]1(CN)CO1

| product | reaction energy (kcal/mol) |
|---|---|
| C[C@@H](Cl)S[C@@H](C=O)CN | -20.0 ± 0.6 |
| CC=S.NC/C(O)=C\Cl | +6.8 ± 0.6 |

---

Reactions of NOCPN.O=NC1=C(O)C1

| product | reaction energy (kcal/mol) |
|---|---|
| NOCP(N)O/N=C1/CC1O | -69.3 ± 0.8 |